Calculated reaction path (electronic energies, gas phase; ±1.2 kcal/mol)

CC1C/C1=C1\CO1 → C[C@@H]1C[C@]12CC2=O ([1,3] shift of a group)

Reactant (Å):
C 1.66 -0.20 -1.40
C 0.24 -0.59 -1.10
C -0.88 0.45 -1.22
C -0.44 -0.06 0.08
C -0.54 -0.02 1.38
C -1.05 0.39 2.66
O 0.01 -0.62 2.48
H 1.83 0.83 -1.09
H 1.88 -0.28 -2.46
H 2.36 -0.83 -0.86
H -0.04 -1.60 -1.40
H -1.84 0.13 -1.60
H -0.58 1.45 -1.50
H -0.71 1.31 3.10
H -1.98 -0.02 3.02

Transition state (Å), 30.6 kcal/mol above it:
C 1.67 -0.12 -1.49
C 0.33 -0.61 -1.00
C -0.88 0.33 -1.04
C -0.25 -0.07 0.22
C -0.40 -0.15 1.57
C -1.22 0.63 2.43
O 0.14 -0.93 2.44
H 1.79 0.94 -1.25
H 1.76 -0.25 -2.57
H 2.48 -0.66 -1.01
H 0.11 -1.65 -1.21
H -1.85 -0.09 -1.29
H -0.71 1.33 -1.41
H -0.74 1.06 3.30
H -2.31 0.59 2.40

Product (Å), at -18.1 kcal/mol:
C 1.27 0.54 -1.26
C 0.29 -0.51 -0.81
C -1.18 -0.20 -0.82
C -0.44 -0.29 0.47
C -0.57 -0.86 1.77
C -0.23 0.59 1.71
O -0.79 -1.81 2.47
H 0.93 1.53 -0.97
H 1.39 0.52 -2.34
H 2.25 0.38 -0.81
H 0.55 -1.54 -1.02
H -1.88 -0.98 -1.05
H -1.47 0.80 -1.14
H 0.78 0.89 1.95
H -1.00 1.31 1.96

Bond lengths, start to saddle to product (Å; atoms in order): C6–O7 1.48, 2.07, 2.58; C4–C6 2.68, 2.51, 1.54